Lowest calculated barriers found (electronic energies, gas phase; reactants and products apart; closed-shell steps only)

CC=C=CC(C)(O)NC
  CC=C=CC(C)=O.CN   activation energy 39 ± 1 kcal/mol, reaction energy 8 ± 1 kcal/mol
  CC=C=C/C(C)=N/C.O   activation energy 48 ± 1 kcal/mol, reaction energy 8 ± 1 kcal/mol
  CC=C=C/C(C)=N\C.O   activation energy 50 ± 1 kcal/mol, reaction energy 9 ± 1 kcal/mol
  CC=C=C=C(C)NC.O   activation energy 58 ± 1 kcal/mol, reaction energy 19 ± 1 kcal/mol
  C=C=CC.CNC(C)=O   activation energy 58 ± 1 kcal/mol, reaction energy -3 ± 1 kcal/mol
  CC=C=[C-]C(C)(O)[NH2+]C   activation energy 65 ± 1 kcal/mol, reaction energy 49 ± 1 kcal/mol
  C/N=C(/C)O.C=C=CC   activation energy 69 ± 1 kcal/mol, reaction energy 12 ± 1 kcal/mol

CCC(OCO)C(C)C
  C=O.CCC(O)C(C)C   activation energy 49 ± 1 kcal/mol, reaction energy 17 ± 1 kcal/mol
  CCC(=O)C(C)C.CO   activation energy 79 ± 1 kcal/mol, reaction energy 8 ± 1 kcal/mol
  CCCC(C)C.O=CO   activation energy 93 ± 1 kcal/mol, reaction energy -9 ± 1 kcal/mol

O=C(O)C1=NOC(O)N1
  O=CN/C(=N\O)C(=O)O   activation energy 35 ± 1 kcal/mol, reaction energy 1 ± 1 kcal/mol
  N=C(NOC=O)C(=O)O   activation energy 42 ± 1 kcal/mol, reaction energy 6 ± 1 kcal/mol
  O=C(O)C(=N/O)/N=C/O   activation energy 45 ± 1 kcal/mol, reaction energy 8 ± 1 kcal/mol
  O.O=C(O)c1ncon1   activation energy 49 ± 1 kcal/mol, reaction energy 0 ± 1 kcal/mol
  N=C(NC(=O)O)C(=O)O   activation energy 77 ± 1 kcal/mol, reaction energy -53 ± 1 kcal/mol

CN/C=C\C(P)(CS)N=O
  C/N=C/[C@@H]1N(O)[C@]1(P)CS   activation energy 20 ± 1 kcal/mol, reaction energy 5 ± 1 kcal/mol
  CN/C=C\C(CS)=[N+](\[O-])P   activation energy 23 ± 1 kcal/mol, reaction energy -10 ± 1 kcal/mol
  CN/C=C\C1(CS)PN1O   activation energy 49 ± 2 kcal/mol, reaction energy -4 ± 1 kcal/mol
  CN/C=C\C(CS)[PH]#[N+][O-]   activation energy 55 ± 2 kcal/mol, reaction energy -2 ± 2 kcal/mol

C[C@H](CN(C)C)[C@@H](C)S
  CC=S.CCCN(C)C   activation energy 78 ± 1 kcal/mol, reaction energy 24 ± 1 kcal/mol
  C.CC(C=S)CN(C)C   activation energy 91 ± 2 kcal/mol, reaction energy 19 ± 1 kcal/mol
  CC(CCS)CN(C)C   activation energy 93 ± 1 kcal/mol, reaction energy 2 ± 1 kcal/mol
  C=CS.CCCN(C)C   activation energy 116 ± 1 kcal/mol, reaction energy 26 ± 1 kcal/mol

C#CC(C)N=C(O)O
  C#CC(C)NC(=O)O   activation energy 33 ± 1 kcal/mol, reaction energy -19 ± 1 kcal/mol
  C#CC(C)N=C=O.O   activation energy 48 ± 1 kcal/mol, reaction energy 4 ± 1 kcal/mol
  C.C#C/C=N/C(=O)O   activation energy 58 ± 1 kcal/mol, reaction energy 9 ± 1 kcal/mol

C=CN1CC1N.NP1C=NC1=O
  C=CN1C[C@@H]1N[C@]1(O)N=CP1N   activation energy 27 ± 1 kcal/mol, reaction energy -8 ± 1 kcal/mol
  N[C@@H]1CN1[C@@H]1C[C@H]2N=C(O1)P2N   activation energy 34 ± 1 kcal/mol, reaction energy 21 ± 1 kcal/mol

CC(O)(O)Cl.N=CC(O)=C=O
  N/C=C(/O)C(=O)CC(O)(O)Cl   activation energy 43 ± 1 kcal/mol, reaction energy -40 ± 1 kcal/mol